Loss of ethylene, calculated (gas phase, no zero-point energy; products apart, ions in contact; closed-shell steps only)

(reaction energy, barrier; eV)
- C=C=C(CC)SC(=C)CO → C=C.C=C(CO)SC#CC: 1.13 ± 0.03, 2.56 ± 0.03
- C=CCCCC(=O)CC → C=C.C=CCCCC=O: 1.43 ± 0.02, 3.80 ± 0.02
- CCOC(S)=C=C=O → C=C.O=C=CC(=O)S: -0.13 ± 0.02, 1.83 ± 0.02
- CCCOC(CC)CSOC → C=C.CCCOCCSOC: 1.27 ± 0.03, 3.83 ± 0.09
- CC[C@](C)(S)C#C[C@@H](N)O → C=C.CC(S)=C=CC(N)O: 1.02 ± 0.03, 2.60 ± 0.03
- C=COC(CNC)/C(Cl)=N/C → C/N=C(\Cl)C(=O)CNC.C=C: 0.29 ± 0.03, 4.44 ± 0.04
- C=CC([O-])(O)COC(C)=O → C=C.CC(=O)OCC(=O)[O-]: -0.91 ± 0.02, 1.60 ± 0.02
- C=C(O)N(CC)C(=C)O → C=C.C=C(O)/N=C(/C)O: 0.19 ± 0.03, 2.25 ± 0.03
- CCC1C=NCN1 → C1=CNCN1.C=C: 1.61 ± 0.02, 2.91 ± 0.02
- CCC(CO)C(=N)CO → C=C.N/C(=C\CO)CO: 1.31 ± 0.03, 2.71 ± 0.03